Calculated reactions, lowest barriers found (electronic energies, gas phase; machine-learned potential, ±3 kJ/mol)

**C=C1C=NN2[C@H]1[C@@]2(N)Cl**

| product | barrier (kJ/mol) | reaction energy (kJ/mol) | kind |
|---|---|---|---|
| CC1=CN=NC1C(=N)Cl | 100 | -89 |  |
| Cc1cnn(C(=N)Cl)c1 | 205 | -188 |  |